Calculated reactions, lowest barriers found (gas phase, no zero-point energy; relative to separate molecules; products apart, ions in contact; closed-shell steps only; from a machine-learned potential)

Reactant: C=NC(=N)Cl.OC1=C(F)CN1
Product: N=C(Cl)NCC1(F)CNC1=O
Barrier: 11 ± 3 kJ/mol
Reaction energy: -285 ± 3 kJ/mol

Reactant: C=NC(=N)Cl.OC1=C(F)CN1
Product: N/C(Cl)=N/CC1(F)CNC1=O
Barrier: 28 ± 3 kJ/mol
Reaction energy: -284 ± 3 kJ/mol

Reactant: C=NC(=N)Cl.OC1=C(F)CN1
Product: C=N[C@](N)(Cl)[C@@]1(F)CNC1=O
Barrier: 44 ± 3 kJ/mol
Reaction energy: -227 ± 3 kJ/mol

Reactant: C=NC(=N)Cl.OC1=C(F)CN1
Product: CN(C(=N)Cl)C1(O)NC=C1F
Barrier: 171 ± 4 kJ/mol
Reaction energy: -96 ± 3 kJ/mol

---

Reactant: C=CC(CC)(CC)CBr
Product: C/C=C(/CC)CBr.C=C
Barrier: 263 ± 3 kJ/mol
Reaction energy: +93 ± 3 kJ/mol

---

Reactant: S=NC#CS
Product: S=[N+]=C=C[S-]
Barrier: 158 ± 8 kJ/mol
Reaction energy: -128 ± 8 kJ/mol

Reactant: S=NC#CS
Product: N#CC(=S)S
Barrier: 214 ± 9 kJ/mol
Reaction energy: -240 ± 9 kJ/mol

Reactant: S=NC#CS
Product: [C-]#[N+]C(=S)S
Barrier: 228 ± 8 kJ/mol
Reaction energy: -154 ± 9 kJ/mol

---

Reactant: CC(=S)OCl
Product: CC(=O)SCl
Barrier: 66 ± 8 kJ/mol
Reaction energy: -187 ± 2 kJ/mol

Reactant: CC(=S)OCl
Product: CC1(Cl)OS1
Barrier: 148 ± 8 kJ/mol
Reaction energy: -45 ± 1 kJ/mol

Reactant: CC(=S)OCl
Product: C=C(S)OCl
Barrier: 267 ± 1 kJ/mol
Reaction energy: +59 ± 1 kJ/mol

---

Reactant: OC(F)C=S.OCC(F)CO
Product: OC[C@H](F)CO[C@@H](S)[C@@H](O)F
Barrier: 101 ± 3 kJ/mol
Reaction energy: -73 ± 3 kJ/mol

Reactant: OC(F)C=S.OCC(F)CO
Product: OC[C@H](F)COSC[C@@H](O)F
Barrier: 195 ± 3 kJ/mol
Reaction energy: -37 ± 3 kJ/mol

---

Reactant: C=C(N)C#CN.N=CCN(O)Br
Product: C=C(N)C=C=[NH2+].N=CCN=O.[Br-]
Barrier: 78 ± 4 kJ/mol
Reaction energy: -20 ± 4 kJ/mol

Reactant: C=C(N)C#CN.N=CCN(O)Br
Product: NC1=C=C(N)NC(CN(O)Br)C1
Barrier: 108 ± 4 kJ/mol
Reaction energy: -141 ± 4 kJ/mol

---

Reactant: C=C=C(C)/C=C(/C)Br
Product: C=C1C(C)=CC1(C)Br
Barrier: 166 ± 3 kJ/mol
Reaction energy: -39 ± 2 kJ/mol

Reactant: C=C=C(C)/C=C(/C)Br
Product: C#C/C(C)=C/C(C)Br
Barrier: 333 ± 2 kJ/mol
Reaction energy: -2 ± 2 kJ/mol

---

Reactant: CC[C@](C)(C=N)S[C@](C)(N)O
Product: CC(N)=O.CCC(C)(S)C=N
Barrier: 89 ± 3 kJ/mol
Reaction energy: -18 ± 3 kJ/mol

Reactant: CC[C@](C)(C=N)S[C@](C)(N)O
Product: CCC(C)(C=N)SC(C)=O.N
Barrier: 178 ± 3 kJ/mol
Reaction energy: +1 ± 3 kJ/mol

Reactant: CC[C@](C)(C=N)S[C@](C)(N)O
Product: CC[C@@]1(C)S[C@@](C)(O)N[C@@H]1N
Barrier: 202 ± 3 kJ/mol
Reaction energy: -54 ± 3 kJ/mol

Reactant: CC[C@](C)(C=N)S[C@](C)(N)O
Product: CC[C@@]1(C)S[C@](C)(N)O[C@@H]1N
Barrier: 219 ± 3 kJ/mol
Reaction energy: -51 ± 3 kJ/mol